Calculated start, saddle point and product (electronic energies, gas phase; from a machine-learned potential, ±3 kJ/mol)

CC1=C[C@@H]2NC(=O)[C@@]1(Cl)O2 → Cc1ccoc1Cl.N=C=O (retro-[4+2] cycloaddition)

Start (Å)
C 1.723 -0.866 -1.047
C 0.537 -0.085 -0.620
C 0.362 1.209 -0.339
C -1.068 1.315 0.196
N -1.143 0.679 1.529
C -0.851 -0.652 1.299
O -0.619 -1.530 2.085
C -0.815 -0.713 -0.256
Cl -1.222 -2.234 -0.967
O -1.734 0.327 -0.575
H 2.579 -0.212 -1.200
H 1.515 -1.401 -1.973
H 1.978 -1.611 -0.293
H 1.081 2.010 -0.381
H -1.578 2.269 0.152
H -0.729 1.113 2.338

Saddle point (Å), 137 kJ/mol above the start
C 1.709 -0.850 -0.878
C 0.473 -0.053 -0.702
C 0.291 1.294 -0.568
C -1.083 1.461 -0.264
N -1.015 0.542 1.753
C -0.721 -0.656 1.418
O -0.413 -1.749 1.843
C -0.818 -0.641 -0.382
Cl -1.290 -2.159 -1.020
O -1.773 0.376 -0.558
H 2.581 -0.208 -0.966
H 1.629 -1.478 -1.765
H 1.834 -1.515 -0.022
H 1.038 2.069 -0.543
H -1.647 2.360 -0.088
H -0.782 0.827 2.691

Product (Å), -47 kJ/mol from the start
C 1.647 -0.834 -0.933
C 0.467 0.053 -0.746
C 0.454 1.429 -0.324
C -0.839 1.819 -0.279
N -1.545 -0.531 2.293
C -0.478 -1.093 2.165
O 0.519 -1.694 2.188
C -0.841 -0.259 -0.918
Cl -1.597 -1.703 -1.379
O -1.664 0.787 -0.637
H 2.312 -0.439 -1.699
H 1.329 -1.831 -1.230
H 2.211 -0.924 -0.005
H 1.311 2.039 -0.098
H -1.332 2.740 -0.032
H -1.938 0.062 1.580

Bond lengths, start to saddle to product (Å; atoms in order): C4–N5 1.48, 2.22, 3.55; C6–C8 1.56, 1.80, 3.21


NCON=C=CF → C=N.[O-][NH+]=C=CF

Start (Å)
N 1.792 -1.511 0.357
C 1.697 -0.331 -0.423
O 0.622 0.568 -0.064
N -0.582 -0.051 -0.422
C -1.591 0.596 -0.105
C -2.752 1.164 0.089
F -3.454 0.960 1.216
H 1.882 -1.299 1.340
H 0.984 -2.102 0.223
H 2.579 0.289 -0.287
H 1.576 -0.594 -1.472
H -3.216 1.843 -0.608

Saddle point (Å), 171 kJ/mol above the start
N 1.481 -1.384 0.070
C 2.132 -0.358 -0.420
O 0.630 1.089 -0.231
N -0.316 0.225 -0.049
C -1.538 0.476 0.068
C -2.833 0.581 0.131
F -3.473 0.754 1.303
H 1.687 -1.509 1.056
H 0.271 -0.890 -0.011
H 2.910 0.156 0.131
H 2.082 -0.178 -1.484
H -3.495 0.570 -0.720

Product (Å), +118 kJ/mol from the start
N 1.664 -1.077 0.420
C 2.606 -0.455 -0.169
O 0.050 1.448 -0.814
N -0.567 0.582 -0.122
C -1.798 0.642 0.272
C -3.039 0.342 0.013
F -4.038 0.662 0.849
H 1.999 -1.912 0.894
H 0.038 -0.185 0.235
H 3.640 -0.793 -0.156
H 2.362 0.453 -0.707
H -3.383 -0.175 -0.871

Bond lengths, start to saddle to product (Å; atoms in order): N1–H9 1.01, 1.31, 1.86; C2–O3 1.45, 2.09, 3.25; N4–H9 2.66, 1.26, 1.04